Loss of carbon monoxide: 6 computed examples (gas phase, no zero-point energy; products apart; closed-shell steps only)

(barrier, reaction energy; kcal/mol)
N[C@]12O[C@H]1C(=O)C2=O → NC(=O)C=C=O.[C-]#[O+]: 37.5 ± 2.1, -49.7 ± 0.6
NC(Br)C#CC(=O)C(=O)F → NC(Br)C#CC(=O)F.[C-]#[O+]: 48.1 ± 0.7, -2.1 ± 0.7
CC(CNO)C(=O)Cl → CC(Cl)CNO.[C-]#[O+]: 78.6 ± 0.6, 9.4 ± 0.6
CCC/C(C)=C/C(N)=C=O → CCC/C(C)=C/C=N.[C-]#[O+]: 76.0 ± 0.7, -9.5 ± 0.7
Cc1cocc1OC=O → Cc1cocc1O.[C-]#[O+]: 63.8 ± 0.4, 9.3 ± 0.4
COC(O)(C#N)C=O → COC1(O)C=N1.[C-]#[O+]: 70.8 ± 0.6, 34.0 ± 0.6